Calculated reactions, lowest barriers found (electronic energies, gas phase; products apart; machine-learned potential)

reactant: CC1(C)CSC(F)C1
product: CC1(C)C=CSC1.F
barrier: 2.32 ± 0.02 eV
reaction energy: +0.55 ± 0.02 eV

reactant: CC1(C)CSC(F)C1
product: CC(C)(/C=C\F)CS
barrier: 3.35 ± 0.09 eV
reaction energy: +0.98 ± 0.02 eV

reactant: CC1(C)CSC(F)C1
product: CC1(C)CSCC1F
barrier: 3.52 ± 0.02 eV
reaction energy: 0.00 ± 0.02 eV

reactant: CC1(C)CSC(F)C1
product: CC[C@]1(C)C[C@H](F)S1
barrier: 3.90 ± 0.02 eV
reaction energy: +0.62 ± 0.02 eV